Reactions found by calculation (electronic energies, gas phase; from a machine-learned potential, ±0.6 kcal/mol)

C=C=[C:1]=C(CC)NC[SH:2] → C=C=[CH:1]/C(CC)=[NH+]\C[S-:2] ([1,5] hydrogen shift): broken S2–H3; formed C1–H3; reaction energy +11.4 kcal/mol, Ea = 21.1 kcal/mol

CCC(=C=C=[CH2:1])[NH:2]CS → CC/C(C#C[CH3:1])=[N:2]\CS ([1,5] hydrogen shift): broken N2–H3; formed C1–H3; reaction energy -7.2 kcal/mol, Ea = 49.5 kcal/mol

CCC(=C=C=[CH2:1])N[CH2:2]S → CC[C-](C#C[CH3:1])/[NH+]=[CH:2]\S ([1,6] hydrogen shift): broken C2–H3; formed C1–H3; reaction energy +18.7 kcal/mol, Ea = 63.0 kcal/mol

C=C=C=C(CC)[NH:1]C[SH:2] → C=C=C=C(CC)[N-:1]C[SH2+:2] ([1,3] hydrogen shift): broken N1–H3; formed S2–H3; reaction energy +68.3 kcal/mol, Ea = 69.2 kcal/mol

SCN[C:2](=C=C=[CH2:1])C[CH3:3] → SCN[C:2]1(C#C[CH3:1])C[CH2:3]1 (rearrangement): broken C3–H4; formed C1–H4, C2–C3; reaction energy +4.5 kcal/mol, Ea = 73.3 kcal/mol